Loss of hydrogen, calculated reaction energy and barrier (gas phase, no zero-point energy; products apart; closed-shell steps only)

reaction energy, barrier in kcal/mol
CC(CO)C(=O)[SiH3] | CC1CO[SiH2]C1=O.[H][H] | -7.2 ± 0.5 | 42.7 ± 0.5
NC([SiH3])(P)/C(Cl)=C\O | NC1(P)[SiH2]OC=C1Cl.[H][H] | -7.0 ± 0.6 | 45.0 ± 0.6
NC1CCC=C1O[SiH3] | C1=C2O[SiH2]NC2CC1.[H][H] | +2.5 ± 0.6 | 46.4 ± 0.6
CN1CC=CC1 | Cn1cccc1.[H][H] | +5.0 ± 0.4 | 47.9 ± 0.4
CN[C@@H]1O[C@H]1O | CNC(=O)C=O.[H][H] | -8.7 ± 0.4 | 55.1 ± 0.5
CC(O)(O)[SiH](N)N | CC1(O)O[Si]1(N)N.[H][H] | +16.3 ± 0.5 | 55.6 ± 0.5
COC(C)(CO)OP | COC1(C)COPO1.[H][H] | -0.7 ± 0.6 | 55.6 ± 0.6
P/N=C/CS | P=NC1CS1.[H][H] | +37.3 ± 0.4 | 58.0 ± 0.4
CC=C=C(O)F | CC#CC(=O)F.[H][H] | +8.9 ± 0.4 | 58.8 ± 0.4
CC(O)(O)[SiH](N)N | CC(O)(O)[Si](=N)N.[H][H] | +53.9 ± 0.5 | 74.0 ± 0.5
NC(N)O | N=C(N)O.[H][H] | +17.0 ± 0.3 | 85.1 ± 0.3
CC(C#N)[SiH2]N(C)C | C[C@@H](C#N)[Si@H]1CN1C.[H][H] | +49.9 ± 0.6 | 92.5 ± 0.6